Computed activation energies (gas phase, electronic energies; relative to separate molecules; closed-shell steps only)

product, barrier (kcal/mol)

# COOc1cccc(CC2CC2)c1
C=O.O=C1C=CC=C(CC2CC2)C1	20.2 ± 0.6  (loss of formaldehyde)

# NOCCC1=CN1
N=C1CCONC1	23.2 ± 0.5
C=CC1=CN1.NO	65.7 ± 0.5
NOCCC1C=N1	86.8 ± 2.1  ([1,3] hydrogen shift)

# CC[C@]1(C)BCN(N)C[C@@H]1C
CCC(C)(BCN=N)C(C)C	104.4 ± 0.8

# CO/C(CN)=C(/N)N(C)O
C=C(OC)C(=N)N(C)O.N	33.1 ± 0.7  (loss of ammonia)
CN(O)C(N)=C=CN.CO	82.3 ± 0.7  (loss of methanol)

# C=C(N)SC(F)C(C)C
CC(C)=CF.CC(N)=S	44.5 ± 0.6
C=C(N)SC=C(C)C.F	47.9 ± 0.6  (loss of hydrogen fluoride)
CC(=N)SC(F)C(C)C	58.5 ± 0.6  ([1,3] hydrogen shift)
C=C=N.CC(C)C(F)S	64.3 ± 0.7
C=C([NH-])[SH+]C(F)C(C)C	66.5 ± 0.7  ([1,3] hydrogen shift)
CC(C)[C@H]1S[C@@]1(N)CF	74.3 ± 0.6
[CH-]=C([NH3+])SC(F)C(C)C	74.5 ± 0.6  ([1,3] hydrogen shift)

# CCCc1cccc(C=[N+]=[N-])c1
CCCC1=CC=CC2=CN=NC21	35.3 ± 0.9  (ring closure (ring of 5))
CCCC1=CC2=CN=NC2C=C1	36.1 ± 0.9  (ring closure (ring of 5))

# CN1C[SiH2]1.NCN/N=C\Cl
CN1CN([CH-]Cl)[NH+](CN)[SiH2]1	34.0 ± 0.8

# C=C(N=C=O)OCN
C=N.CC(=O)N=C=O	31.4 ± 0.6
NCOC1=NC(=O)C1	36.0 ± 0.6  (ring closure (ring of 4))
C=C(O)N=C=O.C=N	42.9 ± 0.6
C=C=NC=O.NC=O	49.2 ± 0.6
CC1=NC(=O)NCO1	56.6 ± 0.6

# CC(=O)SSC#CNN
CC(=S)OC(=C=S)NN	31.9 ± 0.6  ([3,3] sigmatropic shift)
Cc1oc(NN)c([S-])[s+]1	31.9 ± 0.6
CC(O)=S.NN=C=C=S	34.3 ± 0.6
CC(=O)NNC#CSS	47.1 ± 0.6
C=C(O)SSC#CNN	70.6 ± 0.7  ([1,3] hydrogen shift)

# O=S(=O)(O)Oc1cccc(CC2CC2)c1
O=S1(=O)O[C@H]2C(CC3CC3)=CC=C[C@@H]2O1	67.4 ± 1.1

# O=C=C(Br)C1=C(F)CCCC1
O=C1C(Br)=C2CCCCC12F	33.5 ± 0.8  (ring closure (ring of 4))
O=C/C(Br)=C1/CC[C@H]2C[C@@]12F	83.1 ± 0.8

# CN(CC#N)C(N)F
CN(C=N)CC#N.F	31.2 ± 0.6  (loss of hydrogen fluoride)
C=C=N.C=NC(N)F	71.2 ± 0.6
CN1CC(=N)NC1F	76.5 ± 0.6
CF.N#CC/N=C/N	86.4 ± 0.6  (loss of fluoromethane)